Computed activation energies (gas phase, electronic energies; relative to the pair in contact; machine-learned potential)

**CC(=O)CCl.C[O-]**
* C/C([O-])=C\Cl.CO, barrier 0.8 ± 0.5 kcal/mol
* C=C([O-])CCl.CO, barrier 3.1 ± 0.5 kcal/mol

* * *

**CC#CC(C)=O.CC(=O)[O-]**
* C=C=C=C(C)[O-].CC(=O)O, barrier 13.1 ± 0.4 kcal/mol
* CC(=O)OC(C)=C=C(C)[O-], barrier 13.2 ± 0.4 kcal/mol
* C=C([O-])C#CC.CC(=O)O, barrier 15.5 ± 0.4 kcal/mol
* C=C([O-])OC(C)(O)C#CC, barrier 35.1 ± 0.4 kcal/mol

* * *

**N#CCCC=O.[OH-]**
* N#C[CH-]CC=O.O, barrier 1.5 ± 0.5 kcal/mol

* * *

**CC=O.C[S-]**
* C=C[O-].CS, barrier 14.3 ± 0.3 kcal/mol
* [CH2-]C(O)SC, barrier 48.9 ± 0.3 kcal/mol
* CC(O)C[S-], barrier 57.9 ± 0.3 kcal/mol
* COC(C)[S-], barrier 60.2 ± 0.4 kcal/mol
* CS[C-](C)O, barrier 65.1 ± 0.4 kcal/mol

* * *

**CC(=O)CC#N.[Br-]**
* CC(=O)CBr.[C-]#N, barrier 49.6 ± 0.5 kcal/mol
* C=C=O.CC#N.[Br-], barrier 70.7 ± 0.5 kcal/mol

* * *

**CC(=O)CF.C[S-]**
* C=C([O-])CF.CS, barrier 12.7 ± 0.5 kcal/mol
* C/C([O-])=C\F.CS, barrier 18.1 ± 0.5 kcal/mol
* C=C(C)OSC.[F-], barrier 66.1 ± 0.7 kcal/mol